Computed reactions, easiest found (gas phase, no zero-point energy; products apart; closed-shell steps only; from a machine-learned potential)

Reactions of CCC(Br)Br
* Br.C/C=C\Br, barrier 234 ± 1 kJ/mol, energy change 77 ± 2 kJ/mol
* Br.C/C=C/Br, barrier 234 ± 1 kJ/mol, energy change 79 ± 2 kJ/mol
* CC(Br)CBr, barrier 300 ± 2 kJ/mol, energy change -19 ± 1 kJ/mol

* * *

Reactions of N#Cc1ccc(CC[C@H](Br)[C@H]2CO2)cc1
* N#Cc1ccc(CCC(Br)CC=O)cc1, barrier 251 ± 9 kJ/mol, energy change -92 ± 4 kJ/mol
* CC(=O)C(Br)CCc1ccc(C#N)cc1, barrier 265 ± 10 kJ/mol, energy change -110 ± 4 kJ/mol

* * *

Reactions of CCC(Br)C1CC1
* Br.C/C=C/C1CC1, barrier 192 ± 2 kJ/mol, energy change 89 ± 2 kJ/mol
* Br.CCC=C1CC1, barrier 256 ± 2 kJ/mol, energy change 138 ± 2 kJ/mol
* CC(CBr)C1CC1, barrier 280 ± 2 kJ/mol, energy change 5 ± 2 kJ/mol
* C=CCC(Br)CC, barrier 286 ± 9 kJ/mol, energy change -21 ± 2 kJ/mol
* C/C=C/C(Br)CC, barrier 287 ± 9 kJ/mol, energy change -30 ± 2 kJ/mol
* C=C(C)C(Br)CC, barrier 317 ± 9 kJ/mol, energy change -33 ± 2 kJ/mol
* CC/C=C(/Br)CC, barrier 335 ± 9 kJ/mol, energy change -21 ± 2 kJ/mol
* CC[C@H]1[C@@H](C)[C@@H]1Br, barrier 350 ± 9 kJ/mol, energy change 13 ± 2 kJ/mol

* * *

Reactions of C#CC(Br)CCC#CC
* Br.C#C/C=C/CC#CC, barrier 228 ± 3 kJ/mol, energy change 72 ± 3 kJ/mol